Calculated reaction path (gas phase, no zero-point energy; machine-learned potential, ±1.2 kJ/mol)

CC#C/C(O)=C\O → CC=C=C(O)C=O ([1,5] hydrogen shift)

Reactant (Å):
C -1.6 2.0 0.7
C -0.8 0.8 0.3
C -0.2 -0.2 -0.0
C 0.5 -1.3 -0.4
O -0.1 -2.5 -0.8
C 1.9 -1.3 -0.4
O 2.6 -0.3 0.0
H -1.1 2.5 1.5
H -2.6 1.7 1.1
H -1.7 2.6 -0.1
H -0.9 -2.2 -1.3
H 2.4 -2.2 -0.8
H 2.0 0.4 0.3

Transition state (Å), 163 kJ/mol above it:
C -0.9 2.0 0.8
C -0.4 0.8 -0.0
C -0.7 -0.4 -0.3
C 0.1 -1.5 -0.3
O -0.2 -2.7 -0.9
C 1.5 -1.2 -0.2
O 1.9 -0.1 0.1
H -0.1 2.2 1.5
H -1.8 1.7 1.3
H -1.0 2.9 0.2
H -1.1 -2.6 -1.3
H 2.2 -1.9 -0.6
H 0.9 0.7 -0.2

Product (Å), at -18 kJ/mol:
C -1.1 1.9 0.6
C -0.2 1.2 -0.4
C 0.1 -0.0 -0.4
C 0.5 -1.3 -0.4
O -0.2 -2.4 -0.9
C 1.7 -1.7 0.3
O 2.5 -1.0 0.9
H -0.5 2.7 1.1
H -1.4 1.2 1.4
H -1.9 2.3 0.2
H -1.0 -2.0 -1.4
H 1.9 -2.8 0.3
H 0.1 1.8 -1.2

Bond lengths, start to saddle to product (Å; atoms in order): O7–H13 0.96, 1.32, 4.26; C2–H13 2.89, 1.31, 1.09